Loss of hydroxide: 4 computed examples (gas phase, electronic energies; products in contact; closed-shell steps only; from a machine-learned potential)

(barrier, reaction energy; kcal/mol)
OC/C=N\O>>[NH+]#CCO.[OH-]  75.2 ± 0.4  38.2 ± 0.3
C/C(=N\O)P(C)C>>CC#[N+]P(C)C.[OH-]  57.5 ± 0.5  36.7 ± 0.5
C=C[C@H](S)[C@](F)(CC)NO>>C=CC(=[SH+])C(N)(F)CC.[OH-]  69.9 ± 0.7  44.7 ± 2.1
CP(C)/C(CC1CC1)=N/O>>CP(C)[N+]#CCC1CC1.[OH-]  56.1 ± 0.7  36.4 ± 0.7